Loss of hydrogen bromide, calculated reaction energy (gas phase, electronic energies; products apart; closed-shell steps only; ±0.6 kcal/mol)

(reaction energy; kcal/mol)
C=CCC(C)(Br)CO → Br.C=C/C=C(\C)CO: 19.5
CC(=O)[C@]1(C)CNC[C@H](Br)O1 → Br.CC(=O)C1(C)CNC=CO1: 16.9
C[C@]1([C@@](F)(Br)CCN)CO1 → Br.CC1(/C(F)=C/CN)CO1: 20.2
CNNN(Br)CO → Br.CN/N=N/CO: -14.4
C=CCC(C)(Br)CO → Br.C=C/C=C(/C)CO: 20.2
O=C1[SiH2]C(Br)CCS1 → Br.O=C1[SiH2]C=CCS1: 19.0
CC1(Br)CCCC1=O → Br.CC1=CCCC1=O: 14.1
CC[SiH2]C(=O)Br → Br.O=C1CC[SiH2]1: 31.5
CCSCC(C)CC(=O)Br → Br.CCSCC(C)C=C=O: 31.7
CC1(Br)CCCC1=O → Br.C=C1CCCC1=O: 21.9